Isomers by computed energy, eV (electronic energies, gas phase; best shapes found; from a machine-learned potential, ±0.03 eV)

| isomer | energy |
|---|---|
| CC(=S)C1=C(C)NPC1 | 0.00 |
| CC(=S)/C(C=P)=C(\C)N | 1.08 |
| CC(=N)/C(=C\P)C(C)=S | 1.21 |

| isomer | energy |
|---|---|
| BOC(C)SC | 0.00 |
| [BH3-]O/C(C)=[S+]\C | 1.15 |
| [BH3-][O+](C)C(C)=S | 2.15 |

| isomer | energy |
|---|---|
| C=C(CC)CC(N)=O | 0.00 |
| C=C1CCC(C)(N)O1 | 0.42 |
| C=C(N)OC(=C)CC | 1.38 |

| isomer | energy |
|---|---|
| COC1=NC(C)=CC1(Cl)OC | 0.00 |
| COC1=CC(C)=NC1(Cl)OC | 0.00 |
| COC1(OC)C=C(C)N=C1Cl | 0.43 |

| isomer | energy |
|---|---|
| NCC1(Cl)NCON1 | 0.00 |
| C=NC(Cl)(CN)NO | 0.38 |
| N/C=C(/Cl)NCON | 0.67 |

| isomer | energy |
|---|---|
| O=c1[nH]oc(=O)c(=O)[nH]1 | 0.00 |
| O=c1onc(O)nc1O | 0.43 |
| NOC(=O)C(=O)N=C=O | 0.48 |
| O=c1nc(O)[nH]oc1=O | 0.68 |
| O=c1onc([OH2+])nc1[O-] | 2.86 |